Calculated relative energies of isomers, kcal/mol (gas phase, no zero-point energy; best shapes found; ±0.6 kcal/mol)

O=C=NCC=C=CCl < O=C1NCC=C=C1Cl < OC1=NCC=C=C1Cl < C#C/C(Cl)=C(/[O-])[NH+]=C
0.0, 16.0, 24.6, 34.9